Isomers by computed energy, kcal/mol (electronic energies, gas phase; best shapes found; ±0.6 kcal/mol)

CC(CF)C(N)=O < CC(CF)C(=N)O < C/C(CF)=C(\N)O < C/C(CF)=C(/N)O < N[C@]1(O)C[C@H]1CF < C[C@H]1[C@@H](F)[C@]1(N)O
0.0, 12.2, 22.6, 23.1, 36.5, 38.7

---

C/C=C(/S)CC(=O)C(C)O < C=C(OC(=S)CC)C(C)O < C=C(O/C(S)=C\C)C(C)O < C/C=C(/S)O[C@]1(C)O[C@H]1C
0.0, 8.5, 20.4, 26.0

---

OCC1=C[SiH2]C(NO)CS1 < OC/C=C1/ONC(CS)[SiH2]1 < OCC#C[SiH2]C(CS)NO < ONC(CS)[SiH2]/C=C1\CO1
0.0, 14.3, 26.7, 36.0

---

Cc1[nH]cc(Cl)c1F < CC1=NCC(Cl)=C1F < C=C1NCC(Cl)=C1F < C=NC(=C)/C(F)=C/Cl < F[C@]12[C]NC[C@@]1(Cl)C2 < [CH-]=C1[NH2+]CC(Cl)=C1F
0.0, 7.7, 16.6, 33.0, 57.5, 84.3